Loss of methylamine, calculated (gas phase, electronic energies; closed-shell steps only)

barrier in kcal/mol
C=N/C=C/C(N)(O)NC>>C=N/C=C/C(N)=O.CN  35 ± 1
C=N/C=C/C(N)(O)NC>>C=N/C=C/C(=N)O.CN  51 ± 1
CNPN>>CN.N=P  52 ± 1
CNC(N)NCN(O)CCl>>CN.N/C=N/CN(O)CCl  57 ± 1
C/N=C1/OCC12C/C2=C\NNC>>C/N=C1/OCC12C=C2C=N.CN  62 ± 1
C=CC#CC(C)OCN>>C=CC#CC(C)=O.CN  68 ± 1
CNC(C)(F)SCOC>>C=C(F)SCOC.CN  74 ± 1
C[C@@H](CCO)O[C@H](S)CN>>CC(CCO)OC=S.CN  76 ± 1
C=C(C)OCC(C)([SiH3])CN>>C=C([SiH3])COC(=C)C.CN  84 ± 2
C=CC(C)=C=C(O)CN>>C=CC(C)=C=C=O.CN  93 ± 1